Calculated relative energies of isomers, kJ/mol (gas phase, electronic energies; best shapes found; machine-learned potential, ±1.5 kJ/mol)

| isomer | energy |
|---|---|
| CCO[C@@H]1COC[C@H]1C | 0 |
| CCO[C@@H]1COC[C@@H]1C | 1 |
| C=C(OCC)C(C)CO | 13 |
| CCO[C@@]1(C)OC[C@@H]1C | 23 |